Calculated reactions, lowest barriers found (gas phase, electronic energies; relative to separate molecules; products apart, ions in contact; closed-shell steps only)

C=C[C@H](Cl)[C@@](C)(F)SCl
1. C=CC(Cl)C(=C)SCl.F; barrier 55.6 ± 0.7 kcal/mol, ΔE 14.7 ± 0.6 kcal/mol
2. C=C/C(Cl)=C(/C)SCl.F; barrier 57.8 ± 0.7 kcal/mol, ΔE 7.7 ± 0.6 kcal/mol
3. C/C=C\Cl.C=C(F)SCl; barrier 65.0 ± 0.6 kcal/mol, ΔE 27.9 ± 0.6 kcal/mol
4. C=CC(Cl)C(=C)F.SCl; barrier 69.1 ± 0.6 kcal/mol, ΔE 27.9 ± 0.6 kcal/mol
5. C=C/C(Cl)=C(\C)F.SCl; barrier 70.0 ± 0.6 kcal/mol, ΔE 22.3 ± 0.6 kcal/mol

C[C@H]1C=C=C[C@](C)(C#CBr)O1
1. C#C/C=C(/C)C#CBr.CC=O; barrier 27.1 ± 0.8 kcal/mol, ΔE -5.7 ± 0.8 kcal/mol
2. C[C@H]1C#C[C@@H]2/C(=C/Br)[C@]2(C)O1; barrier 59.6 ± 0.8 kcal/mol, ΔE 7.8 ± 0.8 kcal/mol

OCC1=NCNCC1
1. C1CC2(CO2)NCN1; barrier 44.8 ± 0.6 kcal/mol, ΔE 18.6 ± 0.6 kcal/mol
2. OCC1=CC[NH2+]C[N-]1; barrier 62.0 ± 0.6 kcal/mol, ΔE 40.1 ± 0.6 kcal/mol
3. O/C=C1\CCNCN1; barrier 70.1 ± 0.6 kcal/mol, ΔE 9.0 ± 0.6 kcal/mol
4. C=N/C(=C\O)CCN; barrier 75.9 ± 0.6 kcal/mol, ΔE 14.8 ± 0.6 kcal/mol
5. OCC1=CCNCN1; barrier 80.0 ± 0.6 kcal/mol, ΔE 5.8 ± 0.6 kcal/mol
6. C=C1CCNC=N1.O; barrier 95.7 ± 0.6 kcal/mol, ΔE 3.0 ± 0.6 kcal/mol
7. C1=NCNCC1.C=O; barrier 104.5 ± 0.6 kcal/mol, ΔE 26.5 ± 0.6 kcal/mol

C/N=C\CCN.CC1CP1C=S
1. C=N[C@H](CCN)SCP1C[C@H]1C; barrier 19.3 ± 0.8 kcal/mol, ΔE -19.1 ± 0.8 kcal/mol

C/C=C(\Cl)O/N=C/N
1. CCC(=O)Cl.N#CN; barrier 20.6 ± 0.6 kcal/mol, ΔE -43.4 ± 0.6 kcal/mol
2. CC(/N=C/N)C(=O)Cl; barrier 23.1 ± 2.1 kcal/mol, ΔE -53.9 ± 0.6 kcal/mol
3. C/C=C(\Cl)ONC=N; barrier 51.2 ± 0.6 kcal/mol, ΔE 8.2 ± 0.6 kcal/mol

CC1=NC(C#CCO)[SiH2]1
1. CC(=[SiH2])/N=C/C#CCO; barrier 31.2 ± 0.7 kcal/mol, ΔE 21.4 ± 0.6 kcal/mol
2. CC1=NC(CO)=C=C[SiH2]1; barrier 38.1 ± 2.1 kcal/mol, ΔE -7.1 ± 0.6 kcal/mol
3. C[C@]12N[C@H](C#CCO1)[SiH2]2; barrier 57.5 ± 0.6 kcal/mol, ΔE 22.8 ± 0.7 kcal/mol
4. C[C@H]1[SiH2][C@@H]2C(=C=CO)N12; barrier 60.8 ± 0.6 kcal/mol, ΔE 22.4 ± 0.6 kcal/mol
5. C=C1NC(C#CCO)[SiH2]1; barrier 69.4 ± 0.6 kcal/mol, ΔE 5.5 ± 0.6 kcal/mol
6. C#CC1N=C(C)[SiH2]1.C=O; barrier 87.4 ± 0.6 kcal/mol, ΔE 20.3 ± 0.6 kcal/mol

C=C1SC1SC.CSOCN
1. CSOCN[C@]1(C)S[C@H]1SC; barrier 51.1 ± 0.8 kcal/mol, ΔE -28.5 ± 0.8 kcal/mol

CC1(C2=C(Br)CC2)CN1
1. C=[NH+][C-](C)C1=C(Br)CC1; barrier 41.7 ± 0.6 kcal/mol, ΔE 9.8 ± 0.6 kcal/mol
2. C/C(C=N)=C1\CCC1Br; barrier 61.4 ± 0.6 kcal/mol, ΔE -18.5 ± 0.6 kcal/mol
3. C=N/C(C)=C1/CCC1Br; barrier 76.5 ± 0.7 kcal/mol, ΔE -11.0 ± 0.6 kcal/mol
4. C/C(CN)=C1\CC=C1Br; barrier 78.1 ± 0.6 kcal/mol, ΔE -7.6 ± 0.6 kcal/mol

COCCOS(=O)(=O)O
1. COCC[OH+]S(=O)(=O)[O-]; barrier 40.5 ± 0.6 kcal/mol, ΔE 15.0 ± 0.6 kcal/mol
2. C=COC.O=S(=O)(O)O; barrier 52.3 ± 0.7 kcal/mol, ΔE 15.9 ± 0.6 kcal/mol
3. CO.O=S1(=O)OCCO1; barrier 71.3 ± 0.6 kcal/mol, ΔE 17.5 ± 0.6 kcal/mol
4. COS1(=O)(O)OCCO1; barrier 100.3 ± 0.8 kcal/mol, ΔE 47.6 ± 0.7 kcal/mol

C/C=C\SNC.O=C1OC[SiH2]1
1. C/C=C\S.CN[SiH]1COC1=O; barrier 40.4 ± 0.8 kcal/mol, ΔE -34.6 ± 0.8 kcal/mol
2. C=C[C@H](SNC)[C@]1(O)OC[SiH2]1; barrier 40.4 ± 0.8 kcal/mol, ΔE 2.4 ± 0.8 kcal/mol
3. C=C[C@H](O[C@H]1OC[SiH2]1)SNC; barrier 54.9 ± 0.8 kcal/mol, ΔE 16.4 ± 0.8 kcal/mol

C/C(=C/N)NSN
1. CC(=N)C=[NH2+].N[S-]; barrier 38.3 ± 2.1 kcal/mol, ΔE 31.0 ± 2.1 kcal/mol
2. CC(=N)CN.N=S; barrier 42.4 ± 0.5 kcal/mol, ΔE 35.0 ± 2.1 kcal/mol
3. C/C(=C/N)N=S.N; barrier 53.6 ± 0.5 kcal/mol, ΔE 14.2 ± 2.1 kcal/mol

CC(=O)C(C)O.NSSCNO
1. C[C@H](O)[C@@](C)(O)NSSCNO; barrier 34.8 ± 0.8 kcal/mol, ΔE -12.4 ± 0.8 kcal/mol
2. C[C@H](O)[C@](C)(O)NSSCNO; barrier 39.3 ± 0.8 kcal/mol, ΔE -10.4 ± 0.8 kcal/mol
3. CC(=O)NSSCNO.CCO; barrier 71.7 ± 0.8 kcal/mol, ΔE -8.0 ± 0.8 kcal/mol